Easiest reactions found, calculated (gas phase, electronic energies; reactants and products apart; closed-shell steps only; from a machine-learned potential)

reaction, barrier, reaction energy (kcal/mol)
CN1PCSC1(N)N>>CN(PCS)C(=N)N  24.0 ± 0.6  3.6 ± 0.6
CN1PCSC1(N)N>>C/N=C(\N)SCPN  54.2 ± 0.6  3.1 ± 0.6
CN1PCSC1(N)N>>CN1[P-]C[SH+]C1(N)N  59.5 ± 0.6  58.9 ± 0.6
CN1PCSC1(N)N>>CN1PCSC1=N.N  59.5 ± 0.6  7.9 ± 0.6
CC(Cl)C(=S)S.N=CNCPS>>CC(Cl)C([S-])(S)[NH+](C=N)CPS  23.3 ± 0.8  15.2 ± 0.8
CC(Cl)C(=S)S.N=CNCPS>>CC(Cl)C(=S)SPCNC=N.S  35.5 ± 0.8  2.5 ± 0.9
CC(Cl)C(=S)S.N=CNCPS>>C[C@H](Cl)[C@H](S)SN/C=N\CPS  46.5 ± 0.8  1.7 ± 0.8
CO/C=C1\SNC1(C)O>>CO/C=C(\SN)C(C)=O  40.0 ± 0.6  -15.2 ± 0.6
CO/C=C1\SNC1(C)O>>C=C(O)/C(=C/OC)SN  54.5 ± 2.1  -1.9 ± 0.6
CO/C=C1\SNC1(C)O>>CO/C=C1\SN=C1C.O  55.1 ± 0.7  5.4 ± 0.6
CO/C=C1\SNC1(C)O>>COC/C([S+]=N)=C(/C)[O-]  60.3 ± 0.6  2.6 ± 0.6
NC1=C(S)CCC1=O>>N[C@]12C(=O)C[C@H]1[C@H]2S  81.0 ± 2.1  41.3 ± 0.6
NC1=C(S)CCC1=O>>N/C=C(\S)CC=C=O  81.6 ± 0.6  32.0 ± 0.6
NC1=C(S)CCC1=O>>N=C1C(=O)CCC1S  89.3 ± 0.6  12.1 ± 0.6
NC1=C(S)CCC1=O>>NC1=C(O)CC=C1S  100.3 ± 0.6  21.3 ± 0.6
CC/N=C\Cl.NC#CC#CO>>CCNC(Cl)C(=C=O)C#CN  0.0 ± 0.8  -47.0 ± 0.8
CC/N=C\Cl.NC#CC#CO>>CC/N=C\Cl.NC#CC=C=O  8.1 ± 0.8  -27.6 ± 0.8
CC/N=C\Cl.NC#CC#CO>>CCNC(Cl)OC#CC#CN  17.5 ± 0.8  -10.5 ± 0.8
CC/N=C\Cl.NC#CC#CO>>CC/N=C\NC#CC#CO.Cl  30.0 ± 0.8  -1.4 ± 0.8
C[C@H]1C[C@H](N)O1.P[C@@H]1[C@@H]2O[C@H]12>>C[C@H]1C[C@H](N)[O+]1[CH-][C@H](O)C=P  50.8 ± 0.8  2.7 ± 0.8